Lowest calculated barriers found (gas phase, electronic energies; reactants and products apart)

C#C[SiH3].CN(C)C
- C=[C-][SiH2][N+](C)(C)C: barrier 39.6 ± 0.5 kcal/mol   reaction energy 8.3 ± 0.5 kcal/mol  (addition)
- [CH-]=C[SiH2][N+](C)(C)C: barrier 45.4 ± 0.5 kcal/mol   reaction energy 23.0 ± 0.5 kcal/mol  (addition)
- CN(C)C/C=C\[SiH3]: barrier 75.2 ± 2.1 kcal/mol   reaction energy -27.6 ± 0.5 kcal/mol
- C#CC.CN(C)[SiH3]: barrier 88.7 ± 0.6 kcal/mol   reaction energy -11.2 ± 0.5 kcal/mol

C#COC(F)(F)F.CN(C)C
- CN(C)C/C=C\OC(F)(F)F: barrier 47.7 ± 2.1 kcal/mol   reaction energy -50.5 ± 0.8 kcal/mol  (addition)

C#CS(C)=O.CP(C)C
- CSC(C=O)=P(C)(C)C: barrier 42.9 ± 0.7 kcal/mol   reaction energy -69.9 ± 0.6 kcal/mol
- CP(C)C/C=[C-]\[S+](C)O: barrier 50.3 ± 0.6 kcal/mol   reaction energy -7.6 ± 0.6 kcal/mol  (addition)
- CP(C)CCC#S(C)=O: barrier 55.1 ± 0.6 kcal/mol   reaction energy 4.7 ± 0.6 kcal/mol  (addition)
- CC(C#S(C)=O)P(C)C: barrier 65.8 ± 0.6 kcal/mol   reaction energy 3.5 ± 0.6 kcal/mol